Easiest reactions found, calculated (electronic energies, gas phase; reactants and products apart; ±4 kJ/mol)

CC(C)C(F)=S.COCC1OP1
1. COC[C@@H]1OP1S[C@@H](F)C(C)C; reaction energy -141 kJ/mol, activation energy 128 kJ/mol  (addition)
2. CC(C)C=S.COCC1OP1F; reaction energy -114 kJ/mol, activation energy 171 kJ/mol
3. COC[C@@H](O)P1S[C@@]1(F)C(C)C; reaction energy -140 kJ/mol, activation energy 227 kJ/mol